Computed reactions, easiest found (gas phase, electronic energies; reactants and products apart; from a machine-learned potential, ±0.7 kcal/mol)

{
  "reactant": "C=NC(=S)Cl.OC1=NNC1=S",
  "reactions_kcal_mol": [
    {
      "product": "OC1=NNC12SCN=C(Cl)S2",
      "barrier": 5.0,
      "reaction_energy": -35.6,
      "type": "[4+2] cycloaddition"
    },
    {
      "product": "OC12CN=C(Cl)SN1NC2=S",
      "barrier": 11.1,
      "reaction_energy": -38.0,
      "type": "[4+2] cycloaddition"
    },
    {
      "product": "S=C1NN=C1OC/N=C(\\S)Cl",
      "barrier": 12.7,
      "reaction_energy": -13.7,
      "type": "addition"
    },
    {
      "product": "C=N[C@@H](Cl)S[C@]1(O)N=NC1=S",
      "barrier": 30.8,
      "reaction_energy": -7.5,
      "type": "addition"
    }
  ]
}

{
  "reactant": "C=C1C/C1=C/C.O=C1NSC1Br",
  "reactions_kcal_mol": [
    {
      "product": "C[C@@H]1O[C@]2(CC3=C1C3)NS[C@@H]2Br",
      "barrier": 31.2,
      "reaction_energy": -0.1,
      "type": "[4+2] cycloaddition"
    },
    {
      "product": "C[C@@H]1O[C@@]2(CC3=C1C3)NS[C@H]2Br",
      "barrier": 32.0,
      "reaction_energy": 0.0,
      "type": "[4+2] cycloaddition"
    },
    {
      "product": "C[C@@H]1C2=C(CO[C@@]13NS[C@@H]3Br)C2",
      "barrier": 35.3,
      "reaction_energy": 3.3,
      "type": "[4+2] cycloaddition"
    },
    {
      "product": "C[C@@H]1C2=C(CO[C@@]13NS[C@H]3Br)C2",
      "barrier": 42.0,
      "reaction_energy": 2.5,
      "type": "[4+2] cycloaddition"
    }
  ]
}

{
  "reactant": "NC(CS)C(=S)Cl",
  "reactions_kcal_mol": [
    {
      "product": "N[C@@H]1CS[C@@]1(S)Cl",
      "barrier": 40.7,
      "reaction_energy": 1.8
    },
    {
      "product": "Cl.NC1CSC1=S",
      "barrier": 43.9,
      "reaction_energy": 7.4,
      "type": "loss of hydrogen chloride"
    },
    {
      "product": "SC[C@@H]1N[C@@]1(S)Cl",
      "barrier": 51.5,
      "reaction_energy": 17.7
    },
    {
      "product": "N/C(CS)=C(/S)Cl",
      "barrier": 60.5,
      "reaction_energy": -2.1,
      "type": "[1,3] hydrogen shift"
    },
    {
      "product": "Cl.N=CCS.[C-]#[S+]",
      "barrier": 60.8,
      "reaction_energy": 55.3
    },
    {
      "product": "[S-][C@@](S)(Cl)[C@@H]1C[NH2+]1",
      "barrier": 61.8,
      "reaction_energy": 32.5
    },
    {
      "product": "NC(S)CC(=S)Cl",
      "barrier": 75.0,
      "reaction_energy": 0.6
    },
    {
      "product": "C=S.NCC(=S)Cl",
      "barrier": 89.5,
      "reaction_energy": 29.7
    }
  ]
}

{
  "reactant": "CNC1(C)SCC=C1O[SiH3]",
  "reactions_kcal_mol": [
    {
      "product": "C/N=C(C)/C(=C\\CS)O[SiH3]",
      "barrier": 41.6,
      "reaction_energy": 14.3
    },
    {
      "product": "CNC(C)/C(=C\\C=S)O[SiH3]",
      "barrier": 56.2,
      "reaction_energy": 15.4
    },
    {
      "product": "CN.Cc1sccc1O[SiH3]",
      "barrier": 56.3,
      "reaction_energy": 3.4,
      "type": "loss of methylamine"
    },
    {
      "product": "CN1[C@@]2(O[SiH3])CCS[C@@]12C",
      "barrier": 70.9,
      "reaction_energy": 11.7
    }
  ]
}